Calculated reactions, lowest barriers found (gas phase, electronic energies; reactants and products apart; from a machine-learned potential, ±3 kJ/mol)

reaction, barrier, reaction energy (kJ/mol)
Cc1c[nH]cn1.N#COC(N)F>>CC1=NC=N[C@@H]1[C@H](N)F.N=C=O,83,-61
Cc1c[nH]cn1.N#COC(N)F>>CC1=NCN=C1.N=C=O.N=CF,89,20
Cc1c[nH]cn1.N#COC(N)F>>CC1=N[C@@H]2N[C@H]1N=C2O[C@H](N)F,110,12
C=C/C=C/N=N.NSCC=O>>C=C[C@@H]1C=NN[C@H](CSN)O1,98,-93
C=C/C=C/N=N.NSCC=O>>C=CC(/C=N\N)C(=O)CSN,135,-111
C=C/C=C/N=N.NSCC=O>>C=C[C@@H]1C=NNO[C@H]1CSN,145,13
C=C/C=C/N=N.NSCC=O>>C=CC(CN=N)[S+](N)/C=C/[O-],154,78
C=C/C=C/N=N.NSCC=O>>N=NC/C=C\CC(=O)CSN,178,-93
C=C/C=C/N=N.NSCC=O>>C=C=C[C@@H](N=N)[C@@H](O)CSN,201,15
N=C/N=C\CCCl>>N/C=N\C=C\CCl,120,-18
N=C/N=C\CCCl>>N/C=N\C=C/CCl,128,-25
N=C/N=C\CCCl>>ClC1CCNC=N1,283,-80